Lowest calculated barriers found (gas phase, electronic energies; products apart; closed-shell steps only; machine-learned potential)

From CC[C@H](F)C[C@H](F)CC
  CC/C=C\C(F)CC.F   barrier 58.8 ± 0.6 kcal/mol, ΔE 16.7 ± 0.6 kcal/mol
  C/C=C/CC(F)CC.F   barrier 60.2 ± 0.6 kcal/mol, ΔE 14.6 ± 0.6 kcal/mol
  C/C=C\CC(F)CC.F   barrier 61.5 ± 0.6 kcal/mol, ΔE 15.3 ± 0.6 kcal/mol
  CC/C=C/C(F)CC.F   barrier 61.7 ± 0.6 kcal/mol, ΔE 15.7 ± 0.7 kcal/mol
From OC1CC=C(Cl)O1
  O=CCCC(=O)Cl   barrier 35.3 ± 0.5 kcal/mol, ΔE -14.8 ± 0.5 kcal/mol
  O=C(Cl)[C@H]1C[C@H]1O   barrier 43.2 ± 0.5 kcal/mol, ΔE 1.7 ± 0.5 kcal/mol
  O=CC/C=C(\O)Cl   barrier 45.2 ± 0.5 kcal/mol, ΔE 4.0 ± 0.5 kcal/mol
  O=C(Cl)[C@H]1C[C@@H]1O   barrier 45.5 ± 0.5 kcal/mol, ΔE 1.6 ± 0.5 kcal/mol
  O=C(Cl)/C=C\CO   barrier 52.8 ± 0.5 kcal/mol, ΔE -1.7 ± 0.5 kcal/mol
  Clc1ccco1.O   barrier 65.7 ± 0.5 kcal/mol, ΔE 4.0 ± 0.5 kcal/mol
  C/C=C(/Cl)OC=O   barrier 67.5 ± 0.5 kcal/mol, ΔE -0.7 ± 0.5 kcal/mol
From CC(=O)C1(C)[BH2-][S+]=N1
  BS/N=C(/C)C(C)=O   barrier 0.9 ± 0.6 kcal/mol, ΔE -31.2 ± 0.6 kcal/mol
  BS/N=C(\C)C(C)=O   barrier 6.6 ± 0.6 kcal/mol, ΔE -33.5 ± 0.7 kcal/mol
  C=C=O.CC1=N[SH+][BH2-]1   barrier 24.7 ± 0.6 kcal/mol, ΔE 12.5 ± 0.6 kcal/mol
  CC(=O)C1(C)[BH-]=[SH]#[N+]1   barrier 28.9 ± 0.6 kcal/mol, ΔE 28.6 ± 0.6 kcal/mol
From C#C/C(=C\CC)C(O)Cl
  C#C/C(C=O)=C\CC.Cl   barrier 30.2 ± 0.6 kcal/mol, ΔE 8.4 ± 0.6 kcal/mol
  C=C=C(/C=C/C)C(O)Cl   barrier 48.8 ± 0.6 kcal/mol, ΔE 0.0 ± 0.6 kcal/mol
  C=C=C=CCC.O=CCl   barrier 49.5 ± 0.6 kcal/mol, ΔE 21.4 ± 0.6 kcal/mol
  C=C=C(C(O)Cl)C1CC1   barrier 68.1 ± 2.1 kcal/mol, ΔE 8.1 ± 0.6 kcal/mol
  C#CC(=C\Cl)/C=C/C.O   barrier 84.6 ± 0.6 kcal/mol, ΔE 12.8 ± 0.6 kcal/mol
From C=C(C)C(F)/C(=C/C)C(C)=O
  C=C/C(=C(/C)O)C(F)C(=C)C   barrier 32.6 ± 0.8 kcal/mol, ΔE 9.6 ± 0.8 kcal/mol
  C=C1CO[C@H](C)/C(=C\C)[C@H]1F   barrier 65.8 ± 0.8 kcal/mol, ΔE 6.4 ± 0.8 kcal/mol
  C=C1OC[C@H](C)[C@@H](F)/C1=C/C   barrier 66.2 ± 0.8 kcal/mol, ΔE 0.3 ± 0.8 kcal/mol
  C=C1C[C@H](C)/C(=C(/C)O)[C@H]1F   barrier 76.6 ± 0.8 kcal/mol, ΔE -7.1 ± 0.8 kcal/mol
  C.C=CC(=C=O)C(F)C(=C)C   barrier 82.5 ± 0.8 kcal/mol, ΔE 23.9 ± 0.8 kcal/mol
  CC(=O)C1=C(C)C[C@H](C)[C@H]1F   barrier 102.9 ± 0.8 kcal/mol, ΔE -23.6 ± 0.8 kcal/mol
From C/C=C1\CCSN1C
  CC/C(CC=S)=N\C   barrier 58.9 ± 2.1 kcal/mol, ΔE 2.1 ± 0.6 kcal/mol
  C/C=C(\CC=S)NC   barrier 69.3 ± 0.6 kcal/mol, ΔE 4.2 ± 0.6 kcal/mol